Isomers, calculated energies in kJ/mol (gas phase, no zero-point energy; best shapes found; ±2 kJ/mol)

CCCB(O)O[SiH3] < C[SiH2]CCB(O)O < OB(O)CCC[SiH3] < CCC[SiH2]B(O)O
0, 62, 106, 121